Computed reactant, transition state and product (electronic energies, gas phase; machine-learned potential, ±3 kJ/mol)

N=CC(O)(F)CN → F.N=CC(=O)CN (loss of hydrogen fluoride)

Reactant (Å):
N 0.45 -2.30 -1.12
C -0.26 -1.65 -0.29
C -0.35 -0.14 -0.21
O 0.03 0.49 -1.38
F -1.70 0.14 0.04
C 0.47 0.44 0.93
N 0.32 1.86 1.13
H 0.93 -1.65 -1.74
H -0.83 -2.19 0.46
H -0.54 0.18 -2.09
H 1.52 0.21 0.73
H 0.19 -0.08 1.85
H 0.56 2.35 0.28
H -0.65 2.08 1.32

Transition state (Å), 178 kJ/mol above it:
N 0.31 -2.41 -1.30
C 0.01 -1.72 -0.27
C 0.06 -0.22 -0.27
O 0.21 0.39 -1.40
F -1.74 0.19 -0.44
C 0.41 0.46 1.02
N 0.24 1.89 1.05
H 0.53 -1.77 -2.07
H -0.26 -2.21 0.66
H -0.94 0.54 -1.32
H 1.47 0.21 1.19
H -0.15 -0.01 1.83
H 0.74 2.32 0.29
H -0.74 2.11 0.92

Product (Å), at 3 kJ/mol:
N 0.65 -2.59 -1.34
C 0.65 -1.92 -0.27
C 0.18 -0.48 -0.20
O -0.22 0.05 -1.22
F -1.66 2.27 -1.41
C 0.24 0.19 1.14
N -0.15 1.58 1.21
H 0.30 -2.00 -2.10
H 1.00 -2.37 0.66
H -1.11 1.51 -1.40
H 1.26 0.07 1.51
H -0.38 -0.40 1.82
H 0.44 2.15 0.61
H -1.09 1.71 0.88

Bond lengths, start to saddle to product (Å; atoms in order): C3–F5 1.39, 1.86, 3.52; O4–H10 0.96, 1.17, 1.72; F5–H10 2.42, 1.23, 0.93


C[C@@H](O)[C@@H](NS)C(=N)CO → CC=O.N/C(=C\NS)CO (loss of acetaldehyde)

Reactant (Å):
C 0.87 2.26 -0.07
C 1.50 0.91 0.24
O 1.72 0.73 1.62
C 0.69 -0.26 -0.33
N 1.42 -1.49 -0.05
S 0.58 -2.93 -0.44
C -0.73 -0.25 0.23
N -0.90 -0.31 1.49
C -1.85 -0.17 -0.77
O -3.13 -0.21 -0.17
H 0.75 2.40 -1.14
H 1.50 3.05 0.32
H -0.11 2.34 0.41
H 2.49 0.86 -0.22
H 0.86 0.52 2.02
H 0.63 -0.15 -1.42
H 1.68 -1.51 0.92
H 1.36 -3.30 -1.47
H -1.90 -0.28 1.70
H -1.77 0.78 -1.30
H -1.72 -0.97 -1.50
H -3.38 -1.13 -0.06

Transition state (Å), 140 kJ/mol above it:
C 0.65 2.26 0.00
C 1.42 1.01 0.38
O 1.46 0.68 1.62
C 0.68 -0.46 -0.54
N 1.62 -1.45 -0.08
S 1.09 -3.07 -0.11
C -0.62 -0.41 0.01
N -0.76 -0.59 1.31
C -1.80 0.00 -0.81
O -2.94 0.26 -0.02
H 0.54 2.36 -1.08
H 1.20 3.12 0.38
H -0.33 2.26 0.48
H 2.36 0.90 -0.19
H 0.11 -0.35 1.83
H 0.73 -0.29 -1.62
H 1.97 -1.20 0.84
H 1.89 -3.50 -1.10
H -1.65 -0.30 1.68
H -1.54 0.91 -1.35
H -2.00 -0.77 -1.56
H -3.54 -0.48 -0.08

Product (Å), at 53 kJ/mol:
C 1.35 2.43 -0.45
C 1.77 1.28 0.42
O 1.53 1.20 1.60
C -0.02 -1.19 -0.52
N 0.96 -1.95 0.12
S 1.42 -3.40 -0.64
C -0.92 -0.46 0.17
N -0.95 -0.51 1.58
C -1.93 0.40 -0.53
O -3.25 0.11 -0.09
H 0.82 2.05 -1.32
H 2.24 2.94 -0.81
H 0.73 3.11 0.12
H 2.33 0.47 -0.08
H -0.15 -0.05 2.00
H 0.02 -1.17 -1.59
H 0.74 -2.09 1.10
H 2.71 -3.10 -0.84
H -1.80 -0.09 1.93
H -1.78 1.45 -0.28
H -1.83 0.28 -1.61
H -3.42 -0.82 -0.27

Bond lengths, start to saddle to product (Å; atoms in order): C2–C4 1.54, 1.89, 3.18; O3–H15 0.97, 1.71, 2.13; N8–H15 2.01, 1.05, 1.01


C=C[C@@H]1S[C@@H](N)C(=O)[C@@H]1N → C/C=C/SC(N)C(=O)C=N

Reactant (Å):
C 1.53 -1.99 1.75
C 0.73 -1.43 0.84
C 0.28 -0.01 0.92
S -1.55 0.10 1.11
C -1.89 0.50 -0.66
N -2.43 1.80 -0.94
C -0.52 0.35 -1.31
O -0.33 -0.13 -2.40
C 0.58 0.78 -0.37
N 1.89 0.62 -0.95
H 1.89 -1.43 2.60
H 1.84 -3.02 1.67
H 0.37 -2.01 -0.00
H 0.72 0.48 1.79
H -2.55 -0.26 -1.08
H -2.00 2.51 -0.36
H -3.43 1.83 -0.75
H 0.39 1.84 -0.13
H 1.82 0.02 -1.76
H 2.54 0.20 -0.30

Transition state (Å), 210 kJ/mol above it:
C 1.40 -1.86 1.04
C 0.11 -1.32 1.16
C -0.10 0.03 1.40
S -1.69 0.74 1.06
C -1.52 0.53 -0.79
N -2.57 1.04 -1.58
C -0.24 1.30 -1.01
O -0.22 2.33 -1.65
C 1.00 0.87 -0.26
N 1.79 -0.07 -0.80
H 2.18 -1.44 1.66
H 1.49 -2.92 0.84
H -0.72 -1.88 0.72
H 0.54 0.57 2.09
H -1.37 -0.54 -0.96
H -2.54 2.05 -1.62
H -3.48 0.72 -1.27
H 1.44 1.69 0.29
H 1.62 -1.19 -0.10
H 2.76 0.11 -0.54

Product (Å), at 46 kJ/mol:
C 0.40 -3.00 1.93
C -0.53 -1.92 1.47
C -0.13 -0.81 0.85
S -1.25 0.49 0.45
C -0.68 0.91 -1.28
N -1.69 0.91 -2.28
C -0.11 2.30 -1.13
O -0.75 3.29 -1.40
C 1.28 2.45 -0.58
N 2.04 1.44 -0.46
H 1.43 -2.77 1.65
H 0.36 -3.12 3.01
H -1.59 -2.06 1.68
H 0.91 -0.63 0.62
H 0.11 0.20 -1.50
H -2.28 1.73 -2.19
H -2.27 0.08 -2.22
H 1.56 3.48 -0.35
H 0.13 -3.96 1.49
H 2.95 1.72 -0.10

Bond lengths, start to saddle to product (Å; atoms in order): C3–C9 1.54, 2.16, 3.83; N10–H19 1.01, 1.33, 6.05; C1–H19 4.05, 1.34, 1.09